Computed reactant, transition state and product (electronic energies, gas phase; ±0.7 kcal/mol)

CC1(SF)CCC(Cl)=C1F → CC1=C(F)C(Cl)=CC1.FS

Reactant (Å):
C 0.562 1.941 0.265
C 0.008 0.641 -0.309
S -0.805 1.143 -1.847
F -1.454 -0.288 -2.255
C -0.939 -0.121 0.645
C -0.641 -1.624 0.465
C 0.709 -1.614 -0.181
Cl 1.636 -3.029 -0.413
C 1.051 -0.393 -0.583
F 2.162 -0.061 -1.229
H 1.227 2.436 -0.441
H 1.130 1.712 1.165
H -0.250 2.618 0.526
H -0.696 0.178 1.664
H -1.980 0.127 0.455
H -0.629 -2.155 1.415
H -1.365 -2.112 -0.187

Transition state (Å), 48.1 kcal/mol above it:
C 0.526 2.086 0.023
C 0.326 0.625 0.172
S -1.727 -0.038 -1.845
F -0.522 -0.906 -2.548
C -0.633 -0.036 1.111
C -0.700 -1.450 0.535
C 0.568 -1.626 -0.096
Cl 1.227 -3.088 -0.627
C 1.111 -0.364 -0.364
F 2.168 -0.167 -1.138
H 1.131 2.305 -0.853
H 1.030 2.492 0.903
H -0.434 2.587 -0.079
H -0.199 -0.067 2.117
H -1.600 0.460 1.156
H -1.125 -2.267 1.104
H -1.421 -1.149 -0.415

Product (Å), at 20.5 kcal/mol:
C 0.881 1.851 0.065
C 0.526 0.419 0.250
S -2.255 0.034 -2.156
F -1.216 1.252 -2.403
C -0.529 -0.093 1.191
C -0.528 -1.585 1.002
C 0.405 -1.888 0.087
Cl 0.841 -3.426 -0.516
C 1.045 -0.653 -0.365
F 2.009 -0.666 -1.281
H 1.657 1.961 -0.689
H 1.242 2.287 0.997
H 0.012 2.425 -0.256
H -0.299 0.174 2.226
H -1.507 0.336 0.958
H -1.162 -2.279 1.528
H -1.398 -0.749 -1.484

Bond lengths, start to saddle to product (Å; atoms in order): C2–S3 1.81, 2.95, 3.70; C6–H17 1.09, 1.23, 2.76; S3–H17 3.70, 1.84, 1.34


C=C(CN)C1(C=N)CCC1 → C=C1CNC(N)C12CCC2

Reactant (Å):
C -2.022 -0.653 0.850
C -0.701 -0.481 0.755
C 0.228 -0.890 1.867
N 1.247 0.130 2.110
C -0.061 0.150 -0.443
C 0.198 1.626 -0.193
N -0.536 2.428 0.463
C -0.743 -0.018 -1.837
C 0.660 -0.190 -2.455
C 1.194 -0.531 -1.048
H -2.470 -1.066 1.743
H -2.683 -0.401 0.031
H -0.372 -1.147 2.746
H 0.752 -1.797 1.560
H 0.826 0.987 2.445
H 1.896 -0.187 2.816
H 1.095 2.033 -0.658
H -1.339 1.924 0.850
H -1.309 -0.947 -1.869
H -1.366 0.802 -2.190
H 1.058 0.757 -2.816
H 0.776 -0.940 -3.234
H 1.173 -1.605 -0.868
H 2.159 -0.133 -0.743

Transition state (Å), 44.2 kcal/mol above it:
C -1.800 -1.422 0.834
C -0.641 -0.772 0.800
C 0.308 -0.631 1.962
N 0.898 0.713 1.774
C -0.038 -0.025 -0.349
C 0.531 1.233 0.309
N -0.333 2.280 0.691
C -0.817 0.252 -1.647
C 0.480 -0.032 -2.440
C 1.028 -0.778 -1.204
H -2.147 -1.908 1.735
H -2.433 -1.483 -0.040
H -0.177 -0.717 2.930
H 1.097 -1.381 1.894
H 0.180 1.625 1.964
H 1.871 0.784 2.057
H 1.476 1.560 -0.139
H -1.296 2.017 0.492
H -1.567 -0.515 -1.830
H -1.268 1.237 -1.735
H 1.034 0.885 -2.630
H 0.393 -0.596 -3.365
H 0.808 -1.844 -1.246
H 2.074 -0.631 -0.937

Product (Å), at -10.6 kcal/mol:
C -1.647 -1.700 0.681
C -0.590 -0.896 0.772
C 0.217 -0.626 2.029
N 1.116 0.497 1.705
C -0.015 -0.038 -0.317
C 0.562 1.129 0.496
N -0.475 2.098 0.787
C -0.805 0.331 -1.586
C 0.494 0.158 -2.405
C 1.072 -0.669 -1.237
H -1.995 -2.268 1.534
H -2.192 -1.817 -0.245
H -0.441 -0.359 2.857
H 0.795 -1.496 2.341
H -0.158 2.710 1.528
H 2.034 0.134 1.484
H 1.371 1.642 -0.027
H -1.305 1.626 1.129
H -1.535 -0.439 -1.836
H -1.287 1.305 -1.584
H 1.018 1.105 -2.522
H 0.420 -0.328 -3.374
H 0.893 -1.736 -1.370
H 2.113 -0.510 -0.957

Bond lengths, start to saddle to product (Å; atoms in order): N4–H15 1.01, 1.18, 2.56; N4–C6 2.94, 1.60, 1.47; N7–H15 2.80, 1.52, 1.01


SC1(Cl)CNSC1 → Cl.S=C1CNSC1 (loss of hydrogen chloride)

Reactant (Å):
S -0.391 -1.026 -2.006
C -0.349 -0.023 -0.511
Cl -1.164 1.567 -0.775
C 1.067 0.275 0.008
N 0.930 0.793 1.357
S -0.185 -0.255 2.146
C -1.071 -0.760 0.617
H 0.274 -0.153 -2.772
H 1.583 0.990 -0.631
H 1.618 -0.665 0.041
H 0.516 1.717 1.307
H -2.124 -0.495 0.646
H -0.962 -1.836 0.495

Transition state (Å), 41.6 kcal/mol above it:
S 1.669 1.393 -0.693
C 0.523 0.491 0.097
Cl 0.377 -0.744 -2.441
C -0.962 0.570 -0.133
N -1.536 -0.698 0.259
S -0.766 -1.113 1.733
C 0.847 -0.396 1.251
H 0.975 1.177 -1.892
H -1.293 1.339 0.581
H -1.225 0.851 -1.147
H -1.289 -1.373 -0.463
H 1.553 -1.150 0.902
H 1.301 0.160 2.072

Product (Å), at 10.1 kcal/mol:
S 1.714 1.432 -0.541
C 0.587 0.602 0.277
Cl 0.096 -0.495 -3.275
C -0.901 0.629 -0.002
N -1.467 -0.653 0.398
S -0.717 -1.052 1.889
C 0.895 -0.349 1.411
H 0.715 0.420 -2.618
H -1.336 1.411 0.627
H -1.120 0.849 -1.044
H -1.233 -1.356 -0.297
H 1.586 -1.114 1.060
H 1.353 0.180 2.244

Bond lengths, start to saddle to product (Å; atoms in order): S1–H8 1.34, 1.40, 2.52; C2–Cl3 1.81, 2.83, 3.75; Cl3–H8 3.00, 2.09, 1.29